[R]c1ccccc1 with acetylium ([4+2] cycloaddition): calculated barriers against R (gas phase, no zero-point energy; relative to the pair in contact; lowest routes found; ±0.7 kcal/mol)

R = trimethylsilyl: CC#[O+].C[Si](C)(C)c1ccccc1 → CC1=[O+][C@H]2C=C[C@]1([Si](C)(C)C)C=C2

R,barrier / kcal/mol,reaction energy / kcal/mol
H,15,10
trimethylsilyl,17,11
trifluoromethyl,23,17
ethynyl,24,18
phenoxy,24,17